Computed reactions, easiest found (electronic energies, gas phase; reactants and products apart; closed-shell steps only)

Reactions of C=C(C)C(S)SN(CO)OC

| product | barrier (eV) | reaction energy (eV) | kind |
|---|---|---|---|
| C=C(C)C(S)/S(=N/CO)OC | 1.64 ± 0.03 | -0.33 ± 0.03 | [1,2] shift of a group |
| C=C(C)C=S.CON(S)CO | 2.12 ± 0.03 | 0.71 ± 0.03 |  |
| CON(CO)SC(C)(C)C=S | 2.47 ± 0.09 | -0.21 ± 0.03 |  |


Reactions of C=CC(=C)OC.S=C=NCOc1ccccc1

| product | barrier (eV) | reaction energy (eV) | kind |
|---|---|---|---|
| C=C=C(CS/C=N/COc1ccccc1)OC | 2.55 ± 0.05 | 0.58 ± 0.05 | addition |


Reactions of C=CC(=C)C.CC(=O)CCN=C=S

| product | barrier (eV) | reaction energy (eV) | kind |
|---|---|---|---|
| CC1=CCOC(C)(CCN=C=S)C1 | 1.36 ± 0.04 | -0.91 ± 0.04 | [4+2] cycloaddition |
| C=C(CCN=C=S)OC(C)C(=C)C | 1.74 ± 0.04 | -0.16 ± 0.04 | addition |
| C=C(C)C(C)C(=S)/N=C\CC(C)=O | 1.79 ± 0.04 | -0.34 ± 0.04 | addition |
| C=C(C)C(C)C(=S)/N=C/CC(C)=O | 1.81 ± 0.04 | -0.39 ± 0.04 | addition |


Reactions of O=COC/C(Cl)=C1/CCC1O

| product | barrier (eV) | reaction energy (eV) | kind |
|---|---|---|---|
| C=C(Cl)[C@H]1CC[C@H]1O.O=C=O | 2.36 ± 0.03 | -0.77 ± 0.03 | loss of carbon dioxide |
| O.O=COC/C(Cl)=C1\C=CC1 | 3.27 ± 0.03 | 0.81 ± 0.03 | loss of water |
| O=CCC/C=C(\Cl)COC=O | 3.39 ± 0.03 | -0.41 ± 0.03 |  |
| CC/C(C=O)=C(\Cl)COC=O | 3.41 ± 0.03 | -0.52 ± 0.03 |  |